Computed activation energies (electronic energies, gas phase; closed-shell steps only; machine-learned potential)

reactant: CC(=O)[C@H]1[C@H]2C[C@H]21
product: C=C/C=C\C(C)=O
barrier: 40.4 ± 0.4 kcal/mol

reactant: CC(=O)[C@H]1[C@H]2C[C@H]21
product: CC(=O)C1C=CC1
barrier: 46.4 ± 0.3 kcal/mol

reactant: CC(=O)[C@H]1[C@H]2C[C@H]21
product: C/C(O)=C/C1C=C1
barrier: 55.4 ± 0.3 kcal/mol

reactant: CC(=O)[C@H]1[C@H]2C[C@H]21
product: C=C(O)[C@H]1[C@H]2C[C@H]21
barrier: 68.2 ± 0.3 kcal/mol

reactant: CC(=O)[C@H]1[C@H]2C[C@H]21
product: C/C(O)=C1/[C@@H]2C[C@H]12
barrier: 70.1 ± 0.3 kcal/mol

* * *

reactant: N#CC[C@H]1[C@@H]2C[C@H]12
product: C=C/C=C/CC#N
barrier: 44.0 ± 0.5 kcal/mol

reactant: N#CC[C@H]1[C@@H]2C[C@H]12
product: C=C/C=C\CC#N
barrier: 62.1 ± 2.1 kcal/mol

reactant: N#CC[C@H]1[C@@H]2C[C@H]12
product: CC1=CC1CC#N
barrier: 131.0 ± 0.5 kcal/mol

* * *

reactant: NC(=O)[C@H]1[C@H]2C[C@H]21
product: N=C(O)[C@H]1[C@H]2C[C@H]21
barrier: 45.7 ± 0.5 kcal/mol

reactant: NC(=O)[C@H]1[C@H]2C[C@H]21
product: N/C(O)=C1/[C@@H]2C[C@H]12
barrier: 74.1 ± 0.5 kcal/mol

reactant: NC(=O)[C@H]1[C@H]2C[C@H]21
product: N.O=C=C1[C@@H]2C[C@H]12
barrier: 85.2 ± 0.5 kcal/mol

reactant: NC(=O)[C@H]1[C@H]2C[C@H]21
product: C1[C@@H]2C[C@H]12.N=C=O
barrier: 91.0 ± 0.5 kcal/mol

* * *

reactant: N#C[C@@H]1[C@@H]2C[C@H]12
product: C=C/C=C/C#N
barrier: 53.0 ± 2.0 kcal/mol

reactant: N#C[C@@H]1[C@@H]2C[C@H]12
product: C=C/C=C\C#N
barrier: 54.8 ± 2.0 kcal/mol

* * *

reactant: C=C[C@H]1[C@H]2[C@H](CC#N)[C@@H]12
product: C/C=C\C1C=C1CC#N
barrier: 52.5 ± 0.7 kcal/mol

reactant: C=C[C@H]1[C@H]2[C@H](CC#N)[C@@H]12
product: C=C[C@H]1[C@H]2[C@H](C=C=N)[C@@H]12
barrier: 91.6 ± 0.6 kcal/mol

* * *

reactant: C#CC[C@H]1[C@H]2[C@@H]1[C@@H]2N(C)C
product: CN(C)[C@H]1[C@@H]2C=C3C[C@H]3[C@@H]21
barrier: 73.9 ± 0.8 kcal/mol

reactant: C#CC[C@H]1[C@H]2[C@@H]1[C@@H]2N(C)C
product: C#CCC1C=C(N(C)C)C1
barrier: 89.3 ± 2.2 kcal/mol

reactant: C#CC[C@H]1[C@H]2[C@@H]1[C@@H]2N(C)C
product: C=C1C[C@H]2[C@@H]3[C@@H](N(C)C)[C@@]132
barrier: 102.9 ± 0.8 kcal/mol

* * *

reactant: OCC[C@H]1[C@@H]2[C@@H](Cl)[C@H]12
product: OCCC1C=C(Cl)C1
barrier: 63.4 ± 0.6 kcal/mol

reactant: OCC[C@H]1[C@@H]2[C@@H](Cl)[C@H]12
product: OCC/C=C\C=C\Cl
barrier: 71.7 ± 2.1 kcal/mol

reactant: OCC[C@H]1[C@@H]2[C@@H](Cl)[C@H]12
product: C=O.C[C@@H]1[C@H]2[C@H](Cl)[C@@H]12
barrier: 93.1 ± 0.6 kcal/mol

* * *

reactant: CC(=O)N[C@H]1[C@H]2[C@@H]1[C@@H]2C(F)(F)F
product: C/C(O)=N\[C@H]1[C@H]2[C@@H]1[C@@H]2C(F)(F)F
barrier: 43.9 ± 0.8 kcal/mol

reactant: CC(=O)N[C@H]1[C@H]2[C@@H]1[C@@H]2C(F)(F)F
product: CC(=O)N/C=C1\CC1C(F)(F)F
barrier: 58.0 ± 0.8 kcal/mol

reactant: CC(=O)N[C@H]1[C@H]2[C@@H]1[C@@H]2C(F)(F)F
product: C=C(O)N[C@H]1[C@H]2[C@@H]1[C@@H]2C(F)(F)F
barrier: 67.9 ± 0.8 kcal/mol